Lowest calculated barriers found (gas phase, electronic energies; relative to separate molecules; products in contact; closed-shell steps only)

CC(=N)C(C)Cl.OC(=C=S)CF
1. C/C(=[NH+]/C([S-])=C(\O)CF)C(C)Cl; reaction energy -72 ± 4 kJ/mol, activation energy -5 ± 4 kJ/mol
2. C[C@@H](Cl)[C@](C)(N)OC(=C=S)CF; reaction energy -71 ± 4 kJ/mol, activation energy 85 ± 4 kJ/mol


CC(C)=C(C)C1CC1
1. C=C(C)/C(C)=C\CC; reaction energy -36 ± 1 kJ/mol, activation energy 238 ± 8 kJ/mol
2. CC1=CCCC1(C)C; reaction energy -112 ± 1 kJ/mol, activation energy 257 ± 8 kJ/mol
3. C=CCC(C)=C(C)C; reaction energy -25 ± 1 kJ/mol, activation energy 275 ± 9 kJ/mol


CC(=C=N)/C(N)=C/O
1. CC1=C(N)C(O)C1=N; reaction energy -33 ± 2 kJ/mol, activation energy 114 ± 2 kJ/mol
2. C[C-](C#N)/C([NH3+])=C/O; reaction energy 98 ± 2 kJ/mol, activation energy 181 ± 2 kJ/mol
3. C[C@H]1C(=N)[C@H](O)C1=N; reaction energy 7 ± 2 kJ/mol, activation energy 348 ± 3 kJ/mol


C=C1CCC1=S.O=C1PC=C1O
1. CC1=C([S-])CC1.O=C1P=CC1=[OH+]; reaction energy 44 ± 9 kJ/mol, activation energy 53 ± 4 kJ/mol
2. C[C@@]1([C@@H]2PC(=O)C2=O)CCC1=S; reaction energy -126 ± 4 kJ/mol, activation energy 110 ± 4 kJ/mol
3. OC1=CPC1(O)CC1=CCC1=S; reaction energy -50 ± 4 kJ/mol, activation energy 146 ± 4 kJ/mol